Loss of hydrogen sulfide, calculated (gas phase, no zero-point energy; products apart; closed-shell steps only; ±0.6 kcal/mol)

(barrier, reaction energy; kcal/mol)
- CC1=C(C(O)(O)S)C1 → CC1=C(C(=O)O)C1.S: 31, -7
- CC(C)(C)SC(O)S → CC(C)(C)SC=O.S: 38, +3
- C=C[SiH2]C(O)(S)Cl → C=C[SiH2]C(=O)Cl.S: 42, +3
- OC1=C[C@H](S)[C@@H](Br)N1 → OC1=NC(Br)C=C1.S: 43, +9
- CCC(=S)C(C)(O)S → CCC(=S)C(C)=O.S: 49, +11
- CCC1(S)C=CPN1 → CCC1=C=CPN1.S: 55, +60
- CCOC(S)C(C)C → CCOC=C(C)C.S: 57, +20
- O=CC(S)/C=C/O → O=C/C=C/C=O.S: 57, +9
- CC(C=O)C(=N)S → CC(C#N)C=O.S: 57, +7
- C[C@H](S)[C@](C)(P)CN → C=CC(C)(P)CN.S: 64, +20
- CCC(S)C(C)(C)O → C/C=C\C(C)(C)O.S: 75, +24
- CO/C(S)=C\C1CC1 → COC#CC1CC1.S: 78, +42